Calculated reactions (gas phase, electronic energies)

C[C@@H](C#N)O[C@H](CS)OF

| product | barrier (kcal/mol) | kind |
|---|---|---|
| CC(C#N)OC=O.[CH2-][SH+]F | 37.8 ± 2.1 |  |
| CC(C#N)OC(=O)CS.F | 39.3 ± 2.1 | loss of hydrogen fluoride |
| C[C@@H](C#N)OO[C@@H](F)CS | 49.7 ± 0.7 |  |